Isomers by computed energy, kJ/mol (gas phase, no zero-point energy; best shapes found; machine-learned potential, ±3 kJ/mol)

CSCC(=O)C(=S)NN  0
NNC1(S)CSCC1=O  7
NN[C@]12CSC[C@@]1(O)S2  39
CSCC1(S)NNC1=O  52
NNC1(S)CSC=C1O  54
N[NH2+]C1([S-])CSCC1=O  70

---

Nc1ccc(NC(=S)NC=O)cc1  0
Nc1ccc(/N=C(/S)NC=O)cc1  66
N=C1C=CC(NC(=S)NC=O)=CC1  113
Nc1ccc(/N=C([S-])\[NH+]=C/O)cc1  184

---

NC1C=CC=CC=C1  0
N[C@@H]1[C@@H]2C=CC=C[C@H]12  20
C1=CC[C@H]2N[C@H]2C=C1  68
N[C@H]1C=C[C@@H]2C=C[C@H]21  253

---

C/C([O-])=C/C(N)=O  0
C/C([O-])=C\C(N)=O  40
C=C([O-])CC(N)=O  50
CC(=O)CC(=N)[O-]  55
C=C([O-])NC(C)=O  68
C/C([O-])=C\C(=N)O  82